Easiest reactions found, calculated (electronic energies, gas phase; closed-shell steps only; ±0.8 kcal/mol)

reaction, barrier, reaction energy (kcal/mol)
COC[C@H]1C(=O)NC(=O)[C@@H]1CN >> COC[C@H]1C(=O)N=C(O)[C@@H]1CN  57  18
COC[C@H]1C(=O)NC(=O)[C@@H]1CN >> COC[C@@H]1[C@H]2CN[C@]1(O)NC2=O  73  18
COC[C@H]1C(=O)NC(=O)[C@@H]1CN >> COCC(C(=N)O)C(=C=O)CN  96  50
COC[C@H]1C(=O)NC(=O)[C@@H]1CN >> COCCC(CN)C(=O)N=C=O  111  22